Calculated start, saddle point and product (gas phase, no zero-point energy; ±6 kJ/mol)

CCC(N=S)OC#N → CC/C=N/SN=C=O ([3,3] sigmatropic shift)

14
reactant, positions in Å
C 0.125 1.878 -0.610
C 0.854 0.585 -0.277
C -0.060 -0.482 0.286
N -0.960 -0.970 -0.742
S -2.443 -0.472 -0.665
O 0.800 -1.589 0.656
C 0.174 -2.544 1.264
N -0.362 -3.407 1.824
H -0.408 2.267 0.257
H 0.841 2.631 -0.932
H -0.593 1.739 -1.416
H 1.618 0.762 0.479
H 1.347 0.172 -1.156
H -0.597 -0.150 1.178

14
transition state, 36 kJ/mol above the reactant
C 0.471 1.898 -0.793
C 0.950 0.560 -0.233
C -0.211 -0.187 0.327
N -1.069 -0.765 -0.589
S -2.359 -1.422 0.088
O 0.560 -1.575 1.045
C -0.278 -2.478 1.169
N -1.226 -3.185 1.153
H 0.002 2.504 -0.018
H 1.312 2.458 -1.196
H -0.252 1.742 -1.590
H 1.686 0.712 0.556
H 1.402 -0.045 -1.017
H -0.655 0.201 1.243

14
product, -147 kJ/mol relative to the reactant
C 0.270 1.933 -1.375
C 0.686 1.261 -0.067
C -0.434 0.471 0.522
N -0.327 -0.791 0.689
S -1.632 -1.621 1.356
O 1.058 -4.050 0.600
C 0.060 -3.565 0.954
N -1.016 -3.178 1.364
H -0.613 2.556 -1.231
H 1.069 2.569 -1.750
H 0.039 1.189 -2.135
H 0.983 2.028 0.652
H 1.536 0.598 -0.218
H -1.344 1.019 0.785

Changing bonds at start, saddle and product (Å; atoms numbered as listed): C3–O6 1.45, 1.74, 4.76; S5–N8 4.38, 2.35, 1.68


NO[C@@H]1N[C@H](C(=O)CCS)O1 → N=CON.O=CC(=O)CCS (retro-[2+2] cycloaddition)

21
reactant, positions in Å
N 0.871 -1.638 -1.102
O 2.234 -1.221 -1.291
C 2.536 -0.204 -0.397
N 2.280 -0.428 1.021
C 1.268 0.614 0.917
C -0.170 0.146 1.085
O -0.420 -0.746 1.864
C -1.217 0.884 0.295
C -2.577 0.225 0.387
S -3.884 1.174 -0.433
O 1.638 0.901 -0.444
H 0.443 -1.452 -2.003
H 0.942 -2.647 -1.027
H 3.556 0.069 -0.654
H 1.871 -1.332 1.223
H 1.448 1.478 1.562
H -1.260 1.913 0.666
H -0.872 0.955 -0.738
H -2.542 -0.785 -0.018
H -2.892 0.140 1.424
H -3.338 1.168 -1.655

21
transition state, 122 kJ/mol above the reactant
N 1.866 -2.833 -0.546
O 2.807 -1.806 -0.948
C 2.603 -0.673 -0.327
N 1.890 -0.551 0.782
C 1.088 0.671 0.498
C -0.372 0.293 0.782
O -0.673 -0.789 1.247
C -1.383 1.307 0.322
C -2.804 0.784 0.402
S -4.024 1.942 -0.272
O 1.280 0.898 -0.833
H 1.141 -2.766 -1.259
H 2.394 -3.674 -0.752
H 3.278 0.092 -0.666
H 1.335 -1.355 1.059
H 1.396 1.497 1.159
H -1.262 2.217 0.915
H -1.101 1.576 -0.697
H -2.890 -0.174 -0.103
H -3.101 0.625 1.437
H -3.555 1.939 -1.524

21
product, -10 kJ/mol relative to the reactant
N 1.619 -3.441 -0.109
O 2.374 -2.555 -0.950
C 1.921 -1.272 -0.852
N 0.988 -0.815 -0.141
C 1.173 1.780 1.123
C -0.257 1.271 1.223
O -0.573 0.623 2.197
C -1.197 1.659 0.116
C -2.452 0.810 0.117
S -3.658 1.334 -1.129
O 1.521 2.604 0.317
H 1.325 -4.166 -0.754
H 2.329 -3.855 0.486
H 2.517 -0.651 -1.510
H 0.572 -1.567 0.410
H 1.850 1.353 1.880
H -1.442 2.717 0.235
H -0.658 1.579 -0.828
H -2.205 -0.239 -0.027
H -2.970 0.893 1.070
H -2.868 1.154 -2.193

Bond lengths, start to saddle to product (Å; atoms in order): C3–O11 1.43, 2.12, 4.07; N4–C5 1.46, 1.49, 2.89